Computed reactions, easiest found (electronic energies, gas phase; relative to separate molecules; closed-shell steps only; machine-learned potential, ±4 kJ/mol)

reactant: C[C@H](N)[C@@H]1OP1.NC1CCSS1
product: C[C@H](N)[C@H](O)PN[C@@H]1CCSS1
barrier: 259 kJ/mol
reaction energy: -87 kJ/mol